Calculated barriers (gas phase, electronic energies; from a machine-learned potential, ±0.5 kcal/mol)

{"reactant": "C=CN1CC=CC1", "reactions_kcal_mol": [{"product": "C/C=[N+]1\\[CH-]C=CC1", "barrier": 46.3, "type": "[1,4] hydrogen shift"}, {"product": "C=CC1CC=NC1", "barrier": 59.6, "type": "[3,3] sigmatropic shift"}, {"product": "C1=CCN=C1.C=C", "barrier": 74.9, "type": "loss of ethylene"}]}